Calculated reactions, lowest barriers found (electronic energies, gas phase; products apart; closed-shell steps only; ±1.1 kcal/mol)

**COc1ccc(C[C@H](O)[C@@H](O)B(O)O)cc1**

| product | reaction energy (kcal/mol) | barrier (kcal/mol) |
|---|---|---|
| COC1=CC[C@@]2(C=C1)C[C@@H]([C@@H](O)B(O)O)O2 | 43.8 | 93.1 |
| COc1ccc(C)cc1.O=CC(O)B(O)O | 12.9 | 93.7 |